Loss of hydrogen bromide, calculated barrier and reaction energy (gas phase, no zero-point energy; products apart; closed-shell steps only; ±0.6 kcal/mol)

(barrier, reaction energy; kcal/mol)
CC/C(P)=N/C(S)Br | Br.CC/C(P)=N/C=S | 19.0 | 10.1
CC/C(P)=N/C(S)Br | Br.CCC(=P)/N=C\S | 21.1 | 10.8
CCC(Br)(ON)C(C)=C(C)C | Br.C/C=C(/ON)C(C)=C(C)C | 24.6 | 16.6
CCCOC(C)(Br)C=S | Br.CCCOC(C)=C=S | 43.6 | 26.4
Cl[C@@H](Br)CC[C@@H]1C=N1 | Br.Cl/C=C/CC1C=N1 | 54.5 | 19.4
CC[C@@]1(Br)C[C@@H]1SC | Br.CCC1=CC1SC | 69.2 | 40.3